Calculated barriers for different R in [R]CC(N)=O with phosphine (addition) (gas phase, no zero-point energy; relative to separate molecules; closed-shell steps only; lowest routes found; machine-learned potential)

R = carboxymethyl: NC(=O)CCC(=O)O.P → NC(O)(P)CCC(=O)O

barrier, reaction energy (kcal/mol)
- fluoromethyl  51.6 ± 0.5  5.9 ± 0.5
- 4-pyridyl  52.5 ± 0.8  4.6 ± 0.8
- methylthio  51.8 ± 0.5  5.3 ± 0.5
- difluoromethyl  51.3 ± 0.6  5.1 ± 0.6
- carbamoyl  53.5 ± 0.6  5.5 ± 0.6
- methoxymethyl  52.6 ± 0.6  6.6 ± 0.6
- isopropyl  50.8 ± 0.6  7.3 ± 0.6
- dimethylamino  55.3 ± 0.6  6.8 ± 0.6
- carboxymethyl  53.1 ± 0.6  7.0 ± 0.6
- H  50.4 ± 0.4  4.4 ± 0.3
- 2-oxopropyl  51.2 ± 0.6  6.7 ± 0.6